[R]C(N)(O)CC(C)=O (loss of ammonia): calculated barriers for 9 substituents R (gas phase, no zero-point energy; products apart; lowest routes found; machine-learned potential, ±3 kJ/mol)

R = cyclopropyl: CC(=O)CC(N)(O)C1CC1 → CC(=O)CC(=O)C1CC1.N

R,barrier / kJ/mol,reaction energy / kJ/mol
cyclopropyl,144,28
isopropyl,149,33
tert-butyl,156,39
propynyl,158,42
4-aminophenyl,162,28
2-thienyl,163,28
bromo,163,35
H,166,63
propargyl,167,51